Substituent effects on [R]CN(C)C=O (loss of carbon monoxide), computed (gas phase, no zero-point energy; products apart; closed-shell steps only; lowest routes found)

R = aminomethyl: CN(C=O)CCN → CNCCN.[C-]#[O+]

| R | barrier (kcal/mol) | reaction energy (kcal/mol) |
|---|---|---|
| trifluoromethoxy | 83.3 ± 0.7 | +12.7 ± 0.7 |
| chloro | 83.5 ± 0.4 | +12.6 ± 0.4 |
| trifluoromethyl | 83.5 ± 0.6 | +15.4 ± 0.6 |
| bromo | 83.6 ± 0.5 | +12.1 ± 0.4 |
| fluoro | 84.1 ± 0.4 | +13.2 ± 0.4 |
| 4-fluorophenyl | 84.1 ± 0.8 | +18.1 ± 0.8 |
| vinyl | 84.2 ± 0.5 | +17.4 ± 0.5 |
| H | 84.3 ± 0.4 | +17.8 ± 0.3 |
| cyclobutyl | 84.5 ± 0.6 | +18.0 ± 0.6 |
| ethyl | 84.5 ± 0.5 | +18.2 ± 0.5 |
| amino | 85.0 ± 0.4 | +17.5 ± 0.4 |
| methylsulfinyl | 85.5 ± 0.6 | +17.5 ± 0.6 |
| dimethylphosphino | 85.8 ± 0.6 | +18.0 ± 0.6 |
| aminomethyl | 85.9 ± 0.5 | +17.0 ± 0.5 |
| difluoromethyl | 85.9 ± 0.6 | +16.4 ± 0.6 |